Calculated barriers (electronic energies, gas phase; ±2 kJ/mol)

reaction, barrier (kJ/mol)
O/C=N/CCP1CC1>>O=CNCCP1CC1  157
C=NC1(N)CNS1>>C=NC(=[NH2+])CN[S-]  90
C=NC1(N)CNS1>>NC1=NCSNC1  94
C=NC1(N)CNS1>>C=NS/C(N)=[NH+]/[CH2-]  281